Isomers, calculated energies in kcal/mol (gas phase, no zero-point energy; best shapes found; machine-learned potential, ±0.6 kcal/mol)

CC(C)CC[SiH2]Br  0.0
CC(C)C(Br)C[SiH3]  34.0
CC(C)CC([SiH3])Br  35.4
CC(C[SiH3])CCBr  36.3

C[C@@H]1CNC=N[C@H]1C  0.0
C[C@@H]1CNC=N[C@@H]1C  0.7
C=C(C)C(C)/N=C/N  12.9
C=C(C)C(C)NC=N  12.9
C/C=C(\C)CNC=N  13.8
C/C=C(/C)CNC=N  14.2
C=C(C)C(C)/N=C\N  14.7
C=C1CNCNC1C  16.3
C[C@@H]1CN(C=N)[C@H]1C  19.6

CC1ON=C1N  0.0
C=C/C(N)=[NH+]\[O-]  1.1
N[C@@]12C[C@@H]1ON2  32.5
N=C1CC1ON  34.4

S=C1N=C2C=C[SiH2]C1C2  0.0
S=C=NC1=C=C[SiH2]CC1  2.1
C=C[SiH2]C=C=CN=C=S  7.8
S=C/N=C1/C2=C[SiH2]CC21  42.0